Loss of acetaldehyde, calculated (gas phase, electronic energies; products apart; closed-shell steps only)

(barrier, reaction energy; kJ/mol)
C=C1CC[C@@H]1S[C@H](C)O | C=C1CCC1S.CC=O | 210 ± 3 | +58 ± 3
C=NC(C)(CN)OCC | C/N=C(\C)CN.CC=O | 182 ± 3 | +23 ± 3
COC(C)OC(=C=O)OCBr | CC=O.COC(=C=O)OCBr | 322 ± 3 | +92 ± 3
CC(O)NC(F)=C=O | CC=O.NC(F)=C=O | 218 ± 2 | +59 ± 2
C=COC1(OCC)CN1 | CC=O.CCOC1=NC1 | 174 ± 3 | +51 ± 3
C[C@@H](O)[C@](C)(N=S)[C@](C)(N)O | C/C(=N/S)C(C)(N)O.CC=O | 105 ± 9 | -19 ± 9
CC1OCC(F)(F)S1 | CC=O.FC1(F)CS1 | 300 ± 2 | +116 ± 2
C=COC(N)(CCC)C(C)=O | CC=O.CCCC(=N)C(C)=O | 117 ± 3 | +8 ± 3
C#CC(=N)C(=O)OC(C)O | C#CC(=N)C(=O)O.CC=O | 88 ± 3 | +66 ± 3
C[C@@H](O)[C@]1(C)C=C[C]N1 | CC=O.Cc1ccc[nH]1 | 128 ± 3 | -144 ± 3
CC(=O)C(C)(C)OCP(C)C | C=C(C)OCP(C)C.CC=O | 357 ± 3 | +105 ± 3
C#COC(C)Cl | C#CCl.CC=O | 257 ± 2 | +33 ± 2